Calculated relative energies of isomers, kcal/mol (electronic energies, gas phase; best shapes found; machine-learned potential, ±0.6 kcal/mol)

O=C(O)CCCBr  0.0
OC1(Br)CCCO1  16.6
OC(O)=CCCBr  26.5
OC1(O)CCC1Br  27.1

CC(=O)NCCCBr  0.0
C/C(O)=N\CCCBr  11.9
CC(=N)OCCCBr  15.7
C=C(O)NCCCBr  27.0

S=C1CCCNC1CCl  0.0
ClC/C=C1/CCCNS1  7.8
ClCCC12CCCN1S2  10.4
N=CCCC(=S)CCCl  10.9
NCCCC(=S)/C=C/Cl  15.8
C=NS/C(=C\CCl)CC  24.1

C[C@@H]1OCP[C@]1(F)Cl  0.0
C[C@@H](Cl)[C@]1(F)OCP1  7.2
CC(Cl)/C(F)=P/CO  10.9

CC[C@@]1(O)CCC[C@@H](C)O1  0.0
CCC(=O)CCCC(C)O  8.8
C=COC(O)(CC)CCC  25.8

NC(=O)CCC(Br)CC(=O)O  0.0
N=C(O)CCC(Br)CC(=O)O  12.3
NC(=O)CCC(Br)C=C(O)O  22.9

O[C@@H]1CCCC=C([C@H]2CO2)C1  0.0
OC1=CCCC[C@H]([C@H]2CO2)C1  0.9
C=C/C(=C\CO)CC(O)C=C  8.6
C=C[C@@H]1C[C@@H]([C@H]2CO2)CCO1  10.5
C=C[C@@H](O)C[C@H](C=C)[C@H]1CO1  20.9

C=CC(C)CC(C=C)S(C)=O  0.0
C=C[C-]1CC(C)CCO[S+]1C  12.2
C=C[C-](CC(C)C=C)[S+](C)O  24.4
C=CC(C)CC(C=C)[S+]([CH2-])O  27.4

C=C[C@H]1C[C@H](CF)[C@H](C)N1  0.0
C=C[C@@H](CF)C[C@@H](N)C=C  12.6
C=C[C@@H](CF)C[C@H]1N[C@H]1C  22.0

CCCC1=NC(=O)C=CC1  0.0
C=C/C=C(/CCC)N=C=O  6.2
C=C/C=C(\CCC)N=C=O  7.7
CCCC1(N=C=O)C=CC1  20.9
CCC[C@@]12C=C[C@@H]1C(=O)N2  31.3
CCCC1=CC(OC#N)C1  42.4
CCC[C@@]12C=C[C@@H]1N2C=O  63.2